Loss of acetaldehyde, calculated barrier and reaction energy (gas phase, electronic energies; products apart; closed-shell steps only; machine-learned potential)

(barrier, reaction energy; kJ/mol)
C/C=C/N(CC)C(C)O | CC/C=N/CC.CC=O | 152 ± 3 | 39 ± 3
C/C=C/N(CC)C(C)O | C/C=C/NCC.CC=O | 175 ± 3 | 55 ± 3
CC(=O)[SiH]1CCCN1C | CC=O.C[N+]1=[Si-]CCC1 | 194 ± 3 | 116 ± 3
C/C=N\[Si](C)(C=O)CC | CC=O.CC=[N+]=[Si-]CC | 265 ± 3 | 156 ± 3
C=COC(=S)CN | CC=O.NC=C=S | 272 ± 2 | 93 ± 2
CCO[SiH2]SC | CC=O.CS[SiH3] | 302 ± 2 | 190 ± 2
C[C@H]1O[C@@H](C)C1=O | CC1[C]O1.CC=O | 351 ± 2 | 285 ± 1
C=C(/C=N/N)C(C)O | C=C/C=N/N.CC=O | 380 ± 2 | 69 ± 2
C[SiH2][C@]([SiH3])(C[C@H](C)O)[C@@H](N)Cl | CC=O.C[SiH2][C@@](C)([SiH3])[C@@H](N)Cl | 416 ± 3 | 63 ± 3